Calculated barriers for different R in [R]c1ccccn1 with hydrogen fluoride (addition) (gas phase, no zero-point energy; relative to separate molecules; closed-shell steps only; lowest routes found; machine-learned potential, ±0.7 kcal/mol)

R = formyl: F.O=Cc1ccccn1 → O=C[C@@H]1N=CC=C[C@H]1F

| R | barrier (kcal/mol) | reaction energy (kcal/mol) |
|---|---|---|
| dihydroxyboryl | 63.7 | 23.1 |
| H | 66.2 | 20.4 |
| formyl | 66.8 | 25.0 |
| isopropyl | 68.1 | 22.9 |
| fluoromethyl | 69.0 | 21.8 |
| vinyl | 69.6 | 25.9 |
| 2-thienyl | 72.4 | 26.7 |